Computed reactions and their energies (electronic energies, gas phase; products apart; closed-shell steps only; machine-learned potential, ±0.6 kcal/mol)

ClCCC#C[CH2:1][C:2]#[N:3] → ClCCC#C[CH2:1][N+:3]#[C-:2] ([1,2] shift of a group): broken C1–C2; formed C1–N3; ΔE = 23.7 kcal/mol

N#CCC#C[CH2:1][CH2:2][Cl:3] → N#CCC#C[CH:1]=[CH2:2].[ClH:3] (loss of hydrogen chloride): broken C1–H4, C2–Cl3; formed Cl3–H4; ΔE = 17.1 kcal/mol

ClCCC#C[CH2:1][C:2]#[N:3] → ClCCC#C[CH:1]1[CH:2]=[N:3]1 (rearrangement): broken C1–H4; formed C1–N3, C2–H4; ΔE = 40.7 kcal/mol

N#[C:3][CH2:2]C#C[CH2:1]CCl → ClC[CH:1]=C=C=[CH2:2].N#[CH:3] (loss of hydrogen cyanide): broken C1–H4, C2–C3; formed C3–H4; ΔE = 36.1 kcal/mol

N#CCC#[C:1][CH2:2][CH2:3]Cl → Cl[CH:3]=[CH2:2].N#CCC#[CH:1] (fragmentation): broken C1–C2, C3–H4; formed C1–H4; ΔE = 29.2 kcal/mol